Computed reactions, easiest found (gas phase, electronic energies; relative to separate molecules; products apart, ions in contact; closed-shell steps only)

reaction, barrier, reaction energy (kJ/mol)
C=C1CC1(C)F.CO/N=C(\C)Br -> CON[C@@](C)(Br)CC1=C[C@]1(C)F | 182 ± 4 | -51 ± 4
C=NC(C)(O)OC -> C=NC(C)=O.CO | 178 ± 2 | +34 ± 2
C=NC(C)(O)OC -> COC/N=C(\C)O | 222 ± 2 | -24 ± 2
C=NC(C)(O)OC -> CO/C(C)=N/CO | 240 ± 2 | -23 ± 2
C=NC(C)(O)OC -> C=NC(=C)O.CO | 265 ± 2 | +95 ± 2
C=NC(C)(O)OC -> C=NC.CC(=O)O | 282 ± 2 | -37 ± 2
C=NC(C)(O)OC -> C=NC(=C)OC.O | 289 ± 2 | +75 ± 2
N[C@@H]1PS[C@]2(O)C[C@H]2S1 -> N=CPS[C@]1(O)C[C@H]1S | 127 ± 3 | -12 ± 3
N[C@@H]1PS[C@]2(O)C[C@H]2S1 -> N/C=P\S[C@]1(O)C[C@H]1S | 168 ± 3 | -47 ± 3
N[C@@H]1PS[C@]2(O)C[C@H]2S1 -> N[C@H](PO)S[C@@H]1CC1=S | 170 ± 3 | 0 ± 3
N[C@@H]1PS[C@]2(O)C[C@H]2S1 -> N[C@H](PS)S[C@@H]1CC1=O | 201 ± 3 | +13 ± 3
CBOCC1=CCN1C -> C=C/C(COBC)=N/C | 126 ± 3 | -58 ± 3
CBOCC1=CCN1C -> CBO[CH-]C1=CC[NH+]1C | 324 ± 3 | +192 ± 3
CBOCC1=CCN1C -> CB=O.CC1=CCN1C | 334 ± 9 | -57 ± 3
CC1N=C1C(N)=C=S -> CC1S/C1=C(\N)C#N | 106 ± 2 | -157 ± 2
CC1N=C1C(N)=C=S -> C=CC(=N)C(N)=C=S | 237 ± 9 | -91 ± 2
CC1N=C1C(N)=C=S -> CC1N=C1C(=N)C=S | 259 ± 9 | -18 ± 2
CC1N=C1C(N)=C=S -> CC1=NC/1=C(\N)C=S | 275 ± 2 | -25 ± 2
C=C(SN)/C(C)=N/C=S -> C=C(/N=C\S)C(=C)SN | 122 ± 3 | +27 ± 3
C=C(SN)/C(C)=N/C=S -> CC1=C(SN)CN1C=S | 179 ± 3 | +29 ± 3
COC(=O)C(O)CCCO -> CO[C@@]1(O)O[C@@H]1CCCO | 232 ± 2 | +130 ± 2
COC(=O)C(O)CCCO -> CO.O=CCCCO.[C-]#[O+] | 258 ± 2 | +134 ± 2
COC(=O)C(O)CCCO -> C=CCC(O)C(=O)OC.O | 304 ± 2 | +58 ± 2
COC(=O)C(O)CCCO -> COC(=O)/C=C/CCO.O | 319 ± 2 | +51 ± 2
COC(=O)C(O)CCCO -> CO[C]O.O/C=C/CCO | 360 ± 2 | +298 ± 2
COC(=O)C(O)CCCO -> CO.O=C=C(O)CCCO | 370 ± 2 | +220 ± 2
COC(=O)C(O)CCCO -> C=O.CCC(O)C(=O)OC | 398 ± 2 | +75 ± 2
CC(=C=O)CC(C)/N=C/N -> CC1=N[C@@H](N)[C@](C)(C=O)C1 | 184 ± 3 | -68 ± 3
CC(=C=O)CC(C)/N=C/N -> CC(=C=O)CC(C)NC=N | 200 ± 3 | +7 ± 3
CC(=C=O)CC(C)/N=C/N -> C=C(C)C=O.C=C/N=C/N | 274 ± 3 | +78 ± 3
CC(=C=O)CC(C)/N=C/N -> C=CCC(C)=C=O.N=CN | 308 ± 3 | +96 ± 3
CC(=C=O)CC(C)/N=C/N -> N.[C-]#[N+]C(C)CC(C)=C=O | 370 ± 3 | +102 ± 3
COCC(C)C#CS -> COCC(C)C=C=S | 188 ± 2 | -53 ± 2
COCC(C)C#CS -> COC/C(C)=C/[C]S | 291 ± 3 | +105 ± 2
COCC(C)C#CS -> CO/C(S)=C1\CC1C | 307 ± 3 | +1 ± 2
COCC(C)C#CS -> COCC1C/C1=C/S | 405 ± 3 | +12 ± 2
S=C=NC1C=C1S -> S=C1C=C(S)C=N1 | 178 ± 9 | -131 ± 2
S=C=NC1C=C1S -> S=C=CCN=C=S | 223 ± 2 | -98 ± 2
O=C(F)C1C=N1 -> N#CCC(=O)F | 179 ± 9 | -162 ± 2
O=C(F)C1C=N1 -> [C-]#[N+]CC(=O)F | 184 ± 2 | -64 ± 2
O=C(F)C1C=N1 -> O=C1[C@@H]2[C@@H](F)N12 | 213 ± 2 | +83 ± 2
O=C(F)C1C=N1 -> [C-]#[N+]/C=C(\O)F | 218 ± 2 | +8 ± 2
O=C(F)C1C=N1 -> Fc1cnco1 | 232 ± 2 | -86 ± 2
O=C(F)C1C=N1 -> F.O=C=C1C=N1 | 289 ± 2 | +214 ± 2
NCCC(N)(Cl)NC=S -> NCC/C(N)=[NH+]\C=S.[Cl-] | 69 ± 3 | -11 ± 3
NCCC(N)(Cl)NC=S -> N=C(Cl)CCN.N=CS | 138 ± 3 | +104 ± 3
NCCC(N)(Cl)NC=S -> NCCC(N)(Cl)/N=C/S | 175 ± 3 | +37 ± 3